Loss of hydrogen cyanide, calculated (electronic energies, gas phase; products apart; closed-shell steps only; machine-learned potential, ±2 kJ/mol)

reaction energy, barrier in kJ/mol
- C=NNC(=C)CON → C#N.CC(=N)CON: -76, 158
- N=CCC(=O)CCl → C#N.C=C(O)CCl: +75, 167
- C=NNC(C)=C=C=S → C#N.CC(=N)C=C=S: -77, 177
- C=NC(C)/N=C/C(=O)O → C#N.C/C=N/CC(=O)O: +13, 187
- C=NC(O)(Cl)C#N → C#N.N=C=C(O)Cl: +142, 246
- CC1(C#N)C=C(Br)CCO1 → C#N.CC1=CC(Br)=CCO1: +98, 247
- C=NNC(=C)CON → C#N.C=C(N)CON: -61, 264
- CCOC(C)(C#N)C#CC=O → C#N.CCOC(C)=C=C=C=O: +106, 287
- C=N[SiH](C)O/N=C\C → C#N.C/C=N\O[SiH2]C: +107, 310
- C=C(CC=N)/C(C)=N\C=N/N → C#N.C=C(C)/C(C)=N\C=N/N: +35, 422